Calculated reactions and barriers (electronic energies, gas phase; reactants and products apart; closed-shell steps only; from a machine-learned potential)

reactant: CO[CH2:1][O:2][CH:3](C)C#[N:4]
product: CO[CH:1]=[O:2].C[CH:3]=C=[NH:4]
bonds: broken C1–H5, O2–C3; formed N4–H5
barrier: 61.0 ± 0.6 kcal/mol
reaction energy: 14.6 ± 0.6 kcal/mol

reactant: COC[O:1][CH:2](C#N)[CH3:3]
product: COC[OH:1].N#C[CH:2]=[CH2:3]
bonds: broken O1–C2, C3–H4; formed O1–H4
barrier: 74.4 ± 0.6 kcal/mol
reaction energy: 15.9 ± 0.6 kcal/mol

reactant: CO[CH2:1][O:2][CH:3](C)C#N
product: CO[CH3:1].C[C:3](C#N)=[O:2]
bonds: broken C1–O2, C3–H4; formed C1–H4
barrier: 76.6 ± 0.6 kcal/mol
reaction energy: 14.1 ± 0.6 kcal/mol

reactant: CO[CH2:1]OC(C)C#[N:2]
product: CO[C@H:1]1O[C@@H](C)[C][NH:2]1
bonds: broken C1–H3; formed C1–N2, N2–H3
barrier: 84.4 ± 0.6 kcal/mol
reaction energy: 26.7 ± 0.6 kcal/mol

reactant: CC1P/C1=N\[OH:1].O=[C:2]1CC(S)[O:3]1
product: C[C@H]1P/C1=N\[O:1][C:2](=O)C[C@H](S)[OH:3]
bonds: broken O1–H4, C2–O3; formed O1–C2, H4–O3
barrier: 36.4 ± 0.8 kcal/mol
reaction energy: -20.4 ± 0.8 kcal/mol

reactant: CC1P/C1=N\[OH:1].O=[C:2]1OC(S)[CH2:3]1
product: C[C@H]1P/C1=N\[O:1][C:2](=O)O[C@@H](S)[CH3:3]
bonds: broken O1–H4, C2–C3; formed O1–C2, H4–C3
barrier: 69.3 ± 0.8 kcal/mol
reaction energy: -23.7 ± 0.8 kcal/mol

reactant: C[C:1]1(/C=C/F)N=C[CH2:2]1
product: C[C:1](/C=C/F)=N\C=[CH2:2]
bonds: broken C1–C2
barrier: 32.5 ± 0.6 kcal/mol
reaction energy: -8.1 ± 0.6 kcal/mol

reactant: C[C:1]1(/C=C/F)N=C[CH2:2]1
product: C[C:1](/C=C/F)=N/C=[CH2:2]
bonds: broken C1–C2
barrier: 38.4 ± 0.6 kcal/mol
reaction energy: -7.8 ± 0.6 kcal/mol

reactant: C[C:1]1(/C=C/F)[CH2:2][CH:3]=[N:4]1
product: C[C:1](/C=C/F)=[CH2:2].[CH:3]#[N:4]
bonds: broken C1–N4, C2–C3
barrier: 40.3 ± 2.1 kcal/mol
reaction energy: -1.6 ± 0.6 kcal/mol

reactant: CC1(/[CH:1]=[CH:2]/F)[CH2:3]C=[N:4]1
product: C[C@@]12[C@H:1]([CH2:2]F)[N:4]1C=[CH:3]2
bonds: broken C3–H5; formed C1–N4, C2–H5
barrier: 64.4 ± 0.6 kcal/mol
reaction energy: 27.2 ± 0.6 kcal/mol

reactant: CC1(/[CH:1]=[CH:2]/[F:3])CC=N1
product: CC1([C:1]#[CH:2])CC=N1.[FH:3]
bonds: broken C1–H4, C2–F3; formed F3–H4
barrier: 77.0 ± 0.6 kcal/mol
reaction energy: 26.0 ± 0.6 kcal/mol

reactant: CC1(C)[N:1](C)[C:2]1(CO)[NH2:3]
product: CC(C)([NH:1]C)[C:2](CO)=[NH:3]
bonds: broken N1–C2, N3–H4; formed N1–H4
barrier: 53.6 ± 2.1 kcal/mol
reaction energy: -14.4 ± 0.6 kcal/mol

reactant: CC1(C)[N:1](C)[C:2]1(N)[CH2:3]O
product: CC(C)([NH:1]C)/[C:2](N)=[CH:3]\O
bonds: broken N1–C2, C3–H4; formed N1–H4
barrier: 62.8 ± 0.6 kcal/mol
reaction energy: -11.9 ± 0.6 kcal/mol

reactant: C[N:1]1C(N)(CO)[C:2]1(C)[CH3:3]
product: C[NH:1]C(N)(CO)[C:2](C)=[CH2:3]
bonds: broken N1–C2, C3–H4; formed N1–H4
barrier: 63.1 ± 0.6 kcal/mol
reaction energy: -6.9 ± 0.6 kcal/mol

reactant: CN1C(C)(C)[C:1]1(N)[CH2:2][OH:3]
product: CN1C(C)(C)[CH:1]1N.[CH2:2]=[O:3]
bonds: broken C1–C2, O3–H4; formed C1–H4
barrier: 100.0 ± 0.6 kcal/mol
reaction energy: 21.5 ± 0.6 kcal/mol

reactant: CCS[CH:2]=[O:3].CN(CCO)[SH:1]
product: CCS[CH:2]([S:1]N(C)CCO)[OH:3]
bonds: broken S1–H4; formed S1–C2, H4–O3
barrier: 36.3 ± 0.8 kcal/mol
reaction energy: -6.4 ± 0.8 kcal/mol

reactant: NC=C1C[O:1][CH2:2]1
product: [NH2+]=CC(C[O-:1])=[CH2:2]
bonds: broken O1–C2
barrier: 45.3 ± 2.1 kcal/mol
reaction energy: 37.6 ± 2.0 kcal/mol

reactant: C(=C1CO[CH2:2]1)[NH2:1]
product: C(C1=[CH:2]OC1)=[NH:1].[H:3][H:4]
bonds: broken N1–H3, C2–H4; formed H3–H4
barrier: 62.5 ± 0.4 kcal/mol
reaction energy: 29.6 ± 0.4 kcal/mol

reactant: C([NH2:1])=[C:2]1COC1
product: C(=[NH:1])[CH:2]1COC1
bonds: broken N1–H3; formed C2–H3
barrier: 66.5 ± 0.4 kcal/mol
reaction energy: -3.7 ± 0.4 kcal/mol